Easiest reactions found, calculated (gas phase, no zero-point energy; products apart; closed-shell steps only; from a machine-learned potential)

NCC(Cl)CO

| product | barrier (kcal/mol) | reaction energy (kcal/mol) |
|---|---|---|
| Cl.N/C=C\CO | 53 ± 1 | +16 ± 1 |
| Cl.N/C=C/CO | 53 ± 1 | +17 ± 1 |
| NC(Cl)CCO | 54 ± 1 | -3 ± 1 |
| NCC(O)CCl | 55 ± 1 | -1 ± 1 |
| Cl.NCCC=O | 56 ± 1 | +9 ± 1 |
| Cl.NCC1CO1 | 60 ± 1 | +32 ± 1 |
| [NH3+]C[C-](Cl)CO | 65 ± 1 | +61 ± 1 |
| C=C(Cl)CN.O | 74 ± 1 | +14 ± 1 |
| NCC(Cl)C=O.[H][H] | 94 ± 1 | +28 ± 1 |
| C=O.NCCCl | 98 ± 1 | +22 ± 1 |
| C=N.OCCCl | 108 ± 1 | +25 ± 1 |

---

NCC(CCCO)C1CC1

| product | barrier (kcal/mol) | reaction energy (kcal/mol) |
|---|---|---|
| C=O.CCC(CN)C1CC1 | 96 ± 1 | +19 ± 1 |
| C=N.OCCCCC1CC1 | 104 ± 1 | +22 ± 1 |

---

CC#C[C@@H](CN)C[C@H]1CO1

| product | barrier (kcal/mol) | reaction energy (kcal/mol) |
|---|---|---|
| CC#CC(CN)CC(C)=O | 61 ± 2 | -29 ± 1 |
| CC#CC(CN)CCC=O | 62 ± 2 | -22 ± 1 |

---

CN(C)CC(CN)C(=O)O

| product | barrier (kcal/mol) | reaction energy (kcal/mol) |
|---|---|---|
| C=N.CN(C)CC=C(O)O | 52 ± 1 | +41 ± 1 |
| C=N.CN(C)CCC(=O)O | 101 ± 1 | +23 ± 1 |
| CN(C)CC(O)CN.[C-]#[O+] | 107 ± 1 | +22 ± 1 |

---

CC(CN)P(C)C

| product | barrier (kcal/mol) | reaction energy (kcal/mol) |
|---|---|---|
| C=C(C)P(C)C.N | 66 ± 1 | +12 ± 1 |
| C=CCN.CPC | 74 ± 1 | +29 ± 1 |
| C=CC.CP(C)N | 82 ± 1 | +11 ± 1 |

---

NCC([SiH3])CCO

| product | barrier (kcal/mol) | reaction energy (kcal/mol) |
|---|---|---|
| NCC1CCO[SiH2]1.[H][H] | 43 ± 1 | -10 ± 1 |
| C=CCCO.N[SiH3] | 48 ± 1 | +2 ± 1 |
| NCCCCO[SiH3] | 63 ± 1 | -23 ± 1 |
| C=C([SiH3])CCO.N | 64 ± 1 | +14 ± 1 |
| C=CC([SiH3])CN.O | 73 ± 1 | +12 ± 1 |
| CCC(CN)[SiH2]O | 73 ± 1 | -44 ± 1 |
| O.[SiH3]C1CCNC1 | 77 ± 1 | +2 ± 1 |
| C=O.CC([SiH3])CN | 93 ± 1 | +19 ± 1 |
| NC(C[SiH3])CCO | 102 ± 1 | -2 ± 1 |

---

NCC(F)CF

| product | barrier (kcal/mol) | reaction energy (kcal/mol) |
|---|---|---|
| F.NC/C=C\F | 63 ± 1 | +14 ± 1 |
| F.N/C=C/CF | 64 ± 1 | +8 ± 1 |
| F.N/C=C\CF | 65 ± 1 | +8 ± 1 |
| [NH3+]C[C-](F)CF | 68 ± 1 | +63 ± 1 |
| C=C(F)CN.F | 69 ± 1 | +11 ± 1 |
| C=C(F)CF.N | 71 ± 1 | +16 ± 1 |
| F.FC1CNC1 | 80 ± 1 | +22 ± 1 |

---

CS(=O)(=O)CC(O)CN

| product | barrier (kcal/mol) | reaction energy (kcal/mol) |
|---|---|---|
| C=S(C)(=O)O.NCC=O | 58 ± 1 | +64 ± 1 |
| C=S(=O)(O)CC(O)CN | 65 ± 1 | +49 ± 1 |
| CS(=O)(O)=CC(O)CN | 65 ± 1 | +46 ± 1 |
| CS(C)(=O)=O.NCC=O | 93 ± 1 | +17 ± 1 |